Loss of formic acid, calculated barrier (gas phase, electronic energies; closed-shell steps only; machine-learned potential, ±0.5 kcal/mol)

(barrier; kcal/mol)
COC#CC(C)C(O)O | CC=C=COC.O=CO | 40.3
C/C(=C/Cl)OC=O | C=C=CCl.O=CO | 65.5
CCPOC(O)OC | CCPOC.O=CO | 74.4
O=COC1CC=C=CS1 | C1=CC=CSC=1.O=CO | 44.2